Isomers by computed energy, kcal/mol (gas phase, electronic energies; best shapes found)

isomer,energy
CC1(F)CSC(=O)C1=O,0
C/C(F)=C/SC(=O)C=O,21 ± 1
CC(F)(C=S)C(=O)C=O,29 ± 1
C[C@]1(F)[C@H]2SC(=O)[C@]21O,31 ± 1
CC(F)(C=S)C(O)=C=O,43 ± 1
C=C(F)CSC(O)=C=O,44 ± 1

isomer,energy
C=N/C=C1/[C@H](CC)C=N[C@H]1O,0
C=N/C=C1\CON=CC1CC,35 ± 1
C=C1/C=N\CO/N=C\C1CC,37 ± 1
C=N/C=C(C)/C(=C\N=O)CC,51 ± 2
[CH2-]/[NH+]=C/C1=CON=CC1CC,58 ± 1
C=N[C@H]1C(=C)[C@@H](CC)[C@H]1N=O,67 ± 1
C=N/C=C1\CON[C]C1CC,69 ± 1

isomer,energy
NCSCC=O,0
NCC(O)C=S,5 ± 1
NCS/C=C/O,6 ± 1

isomer,energy
CC1(C=O)CCCO1,0
C=CCC(C)(O)C=O,7 ± 1
C/C(=C/O)CCC=O,8 ± 1
C/C(C=O)=C/CCO,9 ± 1
C=C(C=O)CCCO,9 ± 1
CC1(CCC=O)CO1,19 ± 1
C=CCO/C(C)=C\O,27 ± 1